Easiest reactions found, calculated (gas phase, no zero-point energy; reactants and products apart; closed-shell steps only)

From CC(C)C(=S)CF

| product | barrier (kcal/mol) | reaction energy (kcal/mol) | kind |
|---|---|---|---|
| CC(C)/C(S)=C\F | 56 ± 1 | +4 ± 1 | [1,3] hydrogen shift |
| C[C@@H]1S[C@]1(C)CF | 61 ± 1 | -4 ± 1 |  |
| CC(C)=C(S)CF | 61 ± 1 | +1 ± 1 | [1,3] hydrogen shift |
| CC(C)=C1CS1.F | 72 ± 1 | +16 ± 1 | loss of hydrogen fluoride |


From C=C1CCN(C)C1=C

| product | barrier (kcal/mol) | reaction energy (kcal/mol) | kind |
|---|---|---|---|
| C=C1CC[N+](=C)[C-]1C | 47 ± 1 | +18 ± 1 | [1,4] hydrogen shift |
| CN1CCC2=C1CC2 | 60 ± 1 | +27 ± 1 | ring closure (ring of 4) |
| C=C1[CH-]C[NH+](C)C1=C | 75 ± 1 | +62 ± 1 | hydrogen shift |
| C=C1CC=[N+](C)[C-]1C | 82 ± 1 | +26 ± 1 | [1,4] hydrogen shift |


From C=C(CNC)OC(C)(C)N

| product | barrier (kcal/mol) | reaction energy (kcal/mol) | kind |
|---|---|---|---|
| CC(C)=N.CNCC(C)=O | 29 ± 1 | -1 ± 1 |  |
| C=C(O)CNC.CC(C)=N | 40 ± 1 | +11 ± 1 |  |
| C=C(N)CNC.CC(C)=O | 60 ± 1 | +1 ± 1 | loss of acetone |
| C=C(C)OC(=C)CNC.N | 77 ± 1 | +19 ± 1 | loss of ammonia |


From COC/C(N)=C/Cl

| product | barrier (kcal/mol) | reaction energy (kcal/mol) | kind |
|---|---|---|---|
| C=C(N)CCl.C=O | 55 ± 1 | +11 ± 1 | loss of formaldehyde |
| CO[C@@]1(N)C[C@@H]1Cl | 81 ± 2 | +12 ± 1 |  |
| CO/C=C(\[NH3+])[CH-]Cl | 82 ± 1 | +62 ± 1 | [1,3] hydrogen shift |
| COCC=C=N.Cl | 87 ± 1 | +27 ± 1 | loss of hydrogen chloride |
| COCC(=N)CCl | 101 ± 1 | +1 ± 1 |  |
| COC/C([NH3+])=[C-]/Cl | 108 ± 1 | +61 ± 1 |  |


From C=C1C(=O)[C@@H]2C[C@H]1C=N2

| product | barrier (kcal/mol) | reaction energy (kcal/mol) | kind |
|---|---|---|---|
| O=C=C1C[C@@H]2N=CC[C@H]12 | 63 ± 1 | +15 ± 1 | [3,3] sigmatropic shift |
| C1=CN=CC1.C=C=C=O | 69 ± 1 | +50 ± 1 | retro-[4+2] cycloaddition |
| C=C1C(=O)[C@@H]2C[C@H]1[C]N2 | 75 ± 1 | +32 ± 1 | [1,2] hydrogen shift |
| C=C1C(O)=C2CC1C=N2 | 90 ± 1 | +68 ± 1 | [1,3] hydrogen shift |


From C[C@@H]1C[C@@](C)(C=O)N=C1O

| product | barrier (kcal/mol) | reaction energy (kcal/mol) | kind |
|---|---|---|---|
| C[C@@H]1C[C@@](C)(C=O)NC1=O | 41 ± 1 | -10 ± 1 | [1,3] hydrogen shift |
| C=O.CC1=NC(O)=C(C)C1 | 63 ± 1 | +32 ± 1 | loss of formaldehyde |
| CC(=C=O)/N=C(/O)C(C)C | 75 ± 1 | +25 ± 1 |  |
| CCCC(C)(C=O)N=C=O | 83 ± 1 | +4 ± 1 |  |
| C[C@@]1(C=O)C[C@]2(C)[C@@H](O)N12 | 88 ± 2 | +48 ± 1 |  |


From C1=COPC=C1.CC(=O)C(C)=O

| product | barrier (kcal/mol) | reaction energy (kcal/mol) | kind |
|---|---|---|---|
| CC(=O)[C@H]1C=CPO[C@H]1C(C)=O | 59 ± 1 | -22 ± 1 |  |
| C[C@@]1(O)O[C@]1(C)C1=CPOC=C1 | 60 ± 1 | -1 ± 1 |  |


From CCC1(C(O)=C=C=N)CO1

| product | barrier (kcal/mol) | reaction energy (kcal/mol) | kind |
|---|---|---|---|
| CCC1(C(=O)C=C=N)CO1 | 35 ± 1 | -22 ± 1 | [1,3] hydrogen shift |
| CCC1(C#CC#N)CO1.O | 47 ± 1 | -1 ± 1 | loss of water |
| CCC(=O)CC(=N)C#CO | 55 ± 2 | -17 ± 1 |  |
| C/C=C(/CO)C(O)=C=C=N | 64 ± 1 | -11 ± 1 |  |
| CCC1(/C(O)=C/C#N)CO1 | 75 ± 1 | -38 ± 1 |  |


From CNOCC1(C)CC1

| product | barrier (kcal/mol) | reaction energy (kcal/mol) | kind |
|---|---|---|---|
| C=N.CC1(CO)CC1 | 59 ± 1 | -16 ± 1 |  |
| C=C(CC)CONC | 80 ± 2 | -5 ± 1 |  |


From O=NC1=CN=C=C1

| product | barrier (kcal/mol) | reaction energy (kcal/mol) | kind |
|---|---|---|---|
| C#C/N=C\C#[N+][O-] | 14 ± 2 | -13 ± 2 | ring opening |
| C1=CC2=NOC2N=1 | 48 ± 2 | +36 ± 2 | ring closure (ring of 4) |
| O/N=C1\[C]N=C=C1 | 48 ± 2 | +29 ± 2 | [1,4] hydrogen shift |
| [O-]/[NH+]=C1/C#CN=C1 | 73 ± 2 | +39 ± 2 | [1,6] hydrogen shift |
| O=NC1=C=[NH+][C-]=C1 | 77 ± 2 | +31 ± 2 | [1,2] hydrogen shift |
| O=NC1C#CN=C1 | 79 ± 2 | +54 ± 2 | [1,5] hydrogen shift |


From CCN(C)C.CNCCC=O

| product | barrier (kcal/mol) | reaction energy (kcal/mol) | kind |
|---|---|---|---|
| CCN(C)CC=O.CCNC | 89 ± 1 | +1 ± 1 |  |


From CN(BCN)C#C/C=C\S

| product | barrier (kcal/mol) | reaction energy (kcal/mol) | kind |
|---|---|---|---|
| CN(BCN)C=C=CC=S | 30 ± 1 | -5 ± 1 | [1,5] hydrogen shift |
| C[N+](BCN)=C=C/C=C\[S-] | 35 ± 1 | +30 ± 1 | [1,4] hydrogen shift |
| CN(BCN)C1=C2[C@@H]1[C@H]2S | 62 ± 1 | +40 ± 1 |  |
| CN1B(CN)C1=C=CCS | 81 ± 1 | +19 ± 1 |  |